Lowest calculated barriers found (gas phase, no zero-point energy; products apart; closed-shell steps only)

Reactant: C/C=C/O
Product: CCC=O
Barrier: 2.69 ± 0.01 eV
Reaction energy: -0.38 ± 0.01 eV

Reactant: C/C=C/O
Product: CC[C]O
Barrier: 2.80 ± 0.01 eV
Reaction energy: 1.87 ± 0.01 eV

Reactant: C/C=C/O
Product: C=CCO
Barrier: 3.48 ± 0.01 eV
Reaction energy: 0.24 ± 0.01 eV

Reactant: C/C=C/O
Product: OC1CC1
Barrier: 3.53 ± 0.01 eV
Reaction energy: 0.50 ± 0.01 eV

Reactant: C/C=C/O
Product: C#CC.O
Barrier: 3.62 ± 0.01 eV
Reaction energy: 1.12 ± 0.01 eV

Reactant: C/C=C/O
Product: CC=C=O.[H][H]
Barrier: 3.96 ± 0.01 eV
Reaction energy: 1.20 ± 0.01 eV

Reactant: C/C=C/O
Product: C=CC=O.[H][H]
Barrier: 4.24 ± 0.01 eV
Reaction energy: 1.17 ± 0.01 eV

* * *

Reactant: C/C(=C\C1CO1)S(C)=O
Product: [CH2-][S+](O)/C(C)=C/C1CO1
Barrier: 2.24 ± 0.03 eV
Reaction energy: 1.37 ± 0.03 eV

Reactant: C/C(=C\C1CO1)S(C)=O
Product: CC(/C=C\C=O)S(C)=O
Barrier: 2.34 ± 0.09 eV
Reaction energy: -0.99 ± 0.03 eV

Reactant: C/C(=C\C1CO1)S(C)=O
Product: C=C(/C=C\CO)S(C)=O
Barrier: 2.48 ± 0.03 eV
Reaction energy: -0.36 ± 0.03 eV

Reactant: C/C(=C\C1CO1)S(C)=O
Product: C/C(=C\[C-]1CO1)[S+](C)O
Barrier: 3.06 ± 0.03 eV
Reaction energy: 1.42 ± 0.03 eV

Reactant: C/C(=C\C1CO1)S(C)=O
Product: CC(=C=CCO)S(C)=O
Barrier: 3.12 ± 0.03 eV
Reaction energy: -0.06 ± 0.03 eV

Reactant: C/C(=C\C1CO1)S(C)=O
Product: C[C-](C1C2OC21)[S+](C)O
Barrier: 3.57 ± 0.03 eV
Reaction energy: 2.58 ± 0.03 eV